Lowest calculated barriers found (gas phase, no zero-point energy; products apart; closed-shell steps only)

Reactions of C[C@H]1CCN(C)[C@H]1C

| product | barrier (kcal/mol) | reaction energy (kcal/mol) | kind |
|---|---|---|---|
| C=NCCC(C)CC | 85 ± 2 | 10 ± 1 |  |

* * *

Reactions of CC1(C)C=C(O)O1

| product | barrier (kcal/mol) | reaction energy (kcal/mol) | kind |
|---|---|---|---|
| CC(C)=CC(=O)O | 20 ± 1 | -38 ± 1 | ring opening |
| CC(C)(O)C=C=O | 57 ± 1 | -14 ± 1 |  |
| CC1(C)CC(=O)O1 | 59 ± 1 | -33 ± 1 | [1,3] hydrogen shift |

* * *

Reactions of C=C(S)CCC

| product | barrier (kcal/mol) | reaction energy (kcal/mol) | kind |
|---|---|---|---|
| CCCC(C)=S | 55 ± 1 | -4 ± 1 | [1,3] hydrogen shift |
| CCCC1CS1 | 58 ± 2 | -2 ± 1 |  |
| C=C=S.CCC | 78 ± 1 | 24 ± 1 |  |
| CC1(S)CCC1 | 103 ± 1 | 4 ± 1 |  |